Isomers, calculated energies in kcal/mol (gas phase, no zero-point energy; best shapes found)

CC/C(=N/C)C(C)(O)C=N < CC/C(=N/C)[C@]1(C)O[C@@H]1N < C=N[C@]1(CC)NC[C@@]1(C)O
0.0, 6.1 ± 0.7, 6.2 ± 0.7

O=P(O)(O)OCc1cccs1 < O=P1(O)OCC2(CC=CS2)O1 < O=P([O-])([OH2+])OCc1cccs1 < OP1(O)(O)OC=C2SC=CC21 < O=P(O)(O)OCC=C=CC=S < C=C=CC(=S)COP(=O)(O)O < OP12(O)OCC13C=CC(O2)S3
0.0, 14.0 ± 0.8, 32.0 ± 0.8, 41.0 ± 0.8, 47.1 ± 0.8, 47.7 ± 0.8, 60.4 ± 0.8

C=C(C)C(C)C=C=O < C=C(C)C(C)C#CO < CC1=C[C@H]([C]O)[C@H]1C < C[C@H]1[C@@]2(C)C[C@@]12[C]O
0.0, 30.8 ± 0.3, 57.1 ± 0.3, 67.0 ± 0.3

C=C1CC(=O)OP(Br)N1C < C=C1C(=O)COP(Br)N1C < C=C(C1OC1=O)N(C)PBr < C=C1[C@H]2O[C@@H]2OP(Br)N1C
0.0, 14.7 ± 0.7, 60.1 ± 0.7, 81.4 ± 0.7